Loss of ammonia: 12 computed examples (gas phase, electronic energies; products apart; closed-shell steps only)

(barrier, reaction energy; eV)
CC1(C)CC(Br)=NCC1N>>CC1(C)C=CN=C(Br)C1.N  2.76 ± 0.03  0.59 ± 0.03
C[C@]1(OCCl)CC=C1[C@@H](N)S>>CC1(OCCl)C=C/C1=C/S.N  3.11 ± 0.03  0.57 ± 0.03
CNCC(N)=O>>CNC=C=O.N  3.40 ± 0.02  1.93 ± 0.02
N/C(O)=C/CCF>>N.O=C=CCCF  1.67 ± 0.02  0.65 ± 0.02
C=CC[C@H](C)[C@@H](C)CN>>C=CCC(C)C(=C)C.N  3.21 ± 0.03  0.49 ± 0.03
C[C@](Cl)(CCON)[C@]1(N)CN1>>C[C@](Cl)(CC=O)[C@]1(N)CN1.N  3.41 ± 0.03  -1.38 ± 0.03
CC(S)C(N)N>>CC(S)C=N.N  2.35 ± 0.02  0.61 ± 0.02
BC(=C)C(C)(N)CCC>>BC(=C)C(=C)CCC.N  3.17 ± 0.03  0.63 ± 0.03
CC(C)(N)C(=N)CS>>C=C(C)C(=N)CS.N  3.21 ± 0.02  0.73 ± 0.02
CCSC[C@H](O)[C@H](C)CN>>C=C(C)C(O)CSCC.N  3.14 ± 0.03  0.55 ± 0.03
CC[C@](F)([C@@H](C)N)P(C)CF>>C=CC(F)(CC)P(C)CF.N  3.08 ± 0.03  0.62 ± 0.03
CCNPN>>CCN=P.N  2.23 ± 0.02  1.48 ± 0.02